Lowest calculated barriers found (gas phase, no zero-point energy; reactants and products apart; closed-shell steps only; machine-learned potential, ±0.7 kcal/mol)

C#CC(C)OP.CC[Si](C)(N)Br

| product | barrier (kcal/mol) | reaction energy (kcal/mol) |
|---|---|---|
| CC[Si@@](C)(N)/C(=C/Br)[C@@H](C)OP | 51 | -7 |
| CC[Si@@](C)(Br)N/C=C\[C@@H](C)OP | 76 | -37 |

---

CC1=CN(C=O)S1.S=CC1CCS1

| product | barrier (kcal/mol) | reaction energy (kcal/mol) |
|---|---|---|
| C=C1SN(C=O)[C@@H]1[C@@H](S)[C@H]1CCS1 | 16 | -23 |

---

C=C/C=C(\C)CC(C)SOC

| product | barrier (kcal/mol) | reaction energy (kcal/mol) |
|---|---|---|
| C=C/C=C(\C)CC(C)=S.CO | 60 | 2 |

---

C/[O+]=C\C#N

| product | barrier (kcal/mol) | reaction energy (kcal/mol) |
|---|---|---|
| C[N+]#CC=O | 48 | -20 |
| [C-]#[N+]/C=[O+]\C | 50 | 10 |
| C=[O+]C=C=N | 61 | 15 |

---

C=NNSC=S.COC1C=CO1

| product | barrier (kcal/mol) | reaction energy (kcal/mol) |
|---|---|---|
| C=NNS[C@@H](S)[C@H]1C=C(OC)O1 | 34 | -20 |
| C=NNSCSC1C=C(OC)O1 | 36 | -21 |
| COC1=CC(CNNSC=S)O1 | 43 | -19 |
| COC1=CC(N(C)NSC=S)O1 | 48 | -22 |

---

O[SiH](CS)SCBr

| product | barrier (kcal/mol) | reaction energy (kcal/mol) |
|---|---|---|
| C=S.O[SiH](Br)CS | 34 | 13 |
| O[SiH](S)CSCBr | 51 | -4 |
| O[Si]1(SCBr)CS1.[H][H] | 51 | 18 |
| O[SiH2]CS.S=CBr | 68 | 47 |
| C[Si](O)(S)SCBr | 74 | -31 |